Calculated reaction path (electronic energies, gas phase; machine-learned potential, ±0.6 kcal/mol)

N=C[C@@H]1O[C@H](N)[C@@H](O)S1 → N=C[C@@H](O)S[C@@H](O)C=N

Start (Å)
N -1.642 2.851 -0.965
C -0.865 2.071 -0.335
C -0.825 0.573 -0.454
O -0.761 -0.027 0.816
C 0.337 -0.939 0.995
N 1.462 -0.384 1.677
C 0.736 -1.422 -0.391
O -0.204 -2.385 -0.794
S 0.683 0.090 -1.380
H -2.271 2.317 -1.566
H -0.138 2.495 0.357
H -1.706 0.208 -0.988
H -0.064 -1.769 1.572
H 1.826 0.413 1.172
H 1.200 -0.080 2.604
H 1.756 -1.803 -0.395
H -0.095 -2.536 -1.735

Saddle point (Å), 56.8 kcal/mol above the start
N -1.549 2.938 -0.892
C -0.795 2.183 -0.207
C -0.805 0.676 -0.201
O -0.749 0.144 1.057
C 0.636 -1.318 1.032
N 1.405 -0.509 1.753
C 0.778 -1.490 -0.448
O -0.227 -2.373 -0.867
S 0.708 0.159 -1.201
H -2.192 2.382 -1.458
H -0.057 2.636 0.454
H -1.673 0.294 -0.743
H -0.033 -2.001 1.540
H 2.047 -0.015 1.136
H 0.390 0.214 1.733
H 1.783 -1.867 -0.671
H -0.238 -2.380 -1.828

Product (Å), 16.6 kcal/mol from the start
N -1.640 2.781 -1.368
C -0.978 2.274 -0.412
C -0.821 0.803 -0.109
O -0.915 0.524 1.259
C 0.995 -1.642 1.133
N 1.872 -1.069 1.847
C 0.794 -1.445 -0.357
O -0.368 -2.142 -0.720
S 0.773 0.308 -0.854
H -2.078 2.049 -1.930
H -0.458 2.944 0.273
H -1.613 0.231 -0.589
H 0.331 -2.375 1.581
H 2.402 -0.399 1.285
H -0.104 0.800 1.699
H 1.676 -1.836 -0.875
H -0.437 -2.135 -1.678

Changing bonds at start, saddle and product (Å; atoms numbered as listed): O4–C5 1.44, 2.01, 2.89; N6–H15 1.01, 1.25, 2.72; O4–H15 2.65, 1.33, 0.96